Calculated barriers (electronic energies, gas phase; relative to separate molecules; closed-shell steps only; from a machine-learned potential)

C1=CONC1.NNC(N)PO

| product | barrier (kJ/mol) | kind |
|---|---|---|
| NN[C@@H](N)P(O)[C@@H]1CNOC1 | 196 ± 3 | addition |
| NN[C@@H](N)P(O)[C@H]1CNOC1 | 210 ± 3 | addition |

NN[C@@]12C[C@@H](COCO)[C@@H]1O2

| product | barrier (kJ/mol) | kind |
|---|---|---|
| N/[NH+]=C1/C[C@@H](COCO)[C@@H]1[O-] | 86 ± 3 | ring opening |
| C=O.NN[C@@]12C[C@@H](CO)[C@@H]1O2 | 219 ± 3 | loss of formaldehyde |
| C=C1C[C@@]2(NN)O[C@@H]12.OCO | 334 ± 3 |  |
| C[C@@H](COCO)[C@@H]1O/C1=N/N | 386 ± 3 |  |

CC(=O)NC[N+](=O)[O-]

| product | barrier (kJ/mol) | kind |
|---|---|---|
| C=NC(C)=O.O=NO | 173 ± 2 |  |
| C=N.CC(=O)ON=O | 200 ± 2 |  |
| CC(=O)NCON=O | 226 ± 2 | [1,2] shift of a group |
| C=[NH+]C(=C)[O-].O=NO | 268 ± 3 |  |

O=C=C=C(F)OC1CNC1

| product | barrier (kJ/mol) | kind |
|---|---|---|
| O=C=CC1(F)OC2CN1C2 | 204 ± 3 |  |
| O=C1CNC1.O=CC#CF | 273 ± 3 |  |
| O=CCNCC(=O)C#CF | 276 ± 3 |  |
| O=C1CNC1.O=C=C=CF | 331 ± 9 |  |

C=C=C1CSC1.O[C@@H]1[C@H]2CS[C@@H]12

| product | barrier (kJ/mol) | kind |
|---|---|---|
| CC(O[C@@H]1[C@H]2CS[C@H]21)=C1CSC1 | 205 ± 4 | addition |

C[C@@H]1CCC(=N)O[C@]1(C)Br

| product | barrier (kJ/mol) | kind |
|---|---|---|
| Br.C=C1OC(=N)CCC1C | 146 ± 3 | loss of hydrogen bromide |
| C=C(Br)C(C)CCC(N)=O | 246 ± 3 |  |
| C/C(Br)=C(\C)CCC(N)=O | 302 ± 3 |  |
| C=C(Br)C(C)CCC(=N)O | 319 ± 3 |  |
| C/C(Br)=C(\C)CCC(=N)O | 359 ± 3 |  |

CCC(CC#COC#N)NC

| product | barrier (kJ/mol) | kind |
|---|---|---|
| C/C=C\NC.C=C=COC#N | 201 ± 3 |  |

CN(C)CNC(=O)CC(=O)OO

| product | barrier (kJ/mol) | kind |
|---|---|---|
| CN(C)CNC1(O)CC(=O)OO1 | 160 ± 4 |  |
| CN(C)C[NH2+]/C([O-])=C\C(=O)OO | 296 ± 4 | [1,3] hydrogen shift |
| CN(C)CNC(=O)/C=C(\O)OO | 304 ± 4 | [1,3] hydrogen shift |
| CC(=O)OO.CN(C)CN=C=O | 338 ± 4 |  |

CO[C@@H](Br)[C@@](C)(S)C(C)C

| product | barrier (kJ/mol) | kind |
|---|---|---|
| C=C(C(C)C)C(Br)OC.S | 278 ± 9 | loss of hydrogen sulfide |
| COC(Br)C(C)=C(C)C.S | 304 ± 4 | loss of hydrogen sulfide |
| C.CC(C)C(C)(S)C(=O)Br | 359 ± 9 | loss of methane |

OC1(O)CP(Cl)CN2C=C21

| product | barrier (kJ/mol) | kind |
|---|---|---|
| O.O=C1CP(Cl)CN2C=C12 | 204 ± 3 | loss of water |
| OC1(O)CP(Cl)C=[N+]2C[C-]21 | 212 ± 3 | hydrogen shift |
| OC1(O)C#CNCP(Cl)C1 | 238 ± 3 |  |
| O=C(O)CP(Cl)CN1C=C1 | 256 ± 3 |  |

C[SiH2]C(N)=S.N/C=C(/F)PF

| product | barrier (kJ/mol) | kind |
|---|---|---|
| C[SiH2][C@@](N)(S)[C@@H](N)/C(F)=P\F | 121 ± 3 | addition |
| C[SiH2]C(=N)SC(F)(CN)PF | 146 ± 3 | addition |
| C[SiH2]C(N)(S)N/C=C(/F)PF | 152 ± 3 | addition |
| C/[SiH]=C(/N)S[C@@H](N)[C@@H](F)PF | 157 ± 3 | addition |

O=C(COO)NCCc1ccccc1

| product | barrier (kJ/mol) | kind |
|---|---|---|
| O.O=CC(=O)NCCc1ccccc1 | 197 ± 9 | loss of water |
| C=NC(=O)COO.Cc1ccccc1 | 407 ± 4 |  |